Computed reactions, easiest found (electronic energies, gas phase; reactants and products apart; closed-shell steps only)

[NH+]#CN(Cc1ccc(C(F)(F)F)cc1)[B-](F)(F)F
→ F[B-](F)(F)N1CC2=C[C@@H]3[NH+]=C1[C@H]2C=C3C(F)(F)F: activation energy 336 ± 5 kJ/mol   energy change +321 ± 5 kJ/mol
→ [NH+]#CN(/C=C1/C=CC(C(F)(F)F)=CC1)[B-](F)(F)F: activation energy 434 ± 5 kJ/mol   energy change +122 ± 5 kJ/mol  (hydrogen shift)

---

C=C=c1ooooc1=C.C=CCC(N)N
→ C=c1oooo/c1=C\CC/C=C/C(N)N: activation energy 125 ± 4 kJ/mol   energy change -166 ± 4 kJ/mol  (addition)
→ C#CC1(CCCC(N)N)OOOOC1=C: activation energy 144 ± 4 kJ/mol   energy change -99 ± 4 kJ/mol  (addition)

---

C=C(C)C(C)(O)NC
→ C=C(C)C(C)=O.CN: activation energy 159 ± 2 kJ/mol   energy change +31 ± 2 kJ/mol  (loss of methylamine)
→ C=C(C)/C(C)=N\C.O: activation energy 210 ± 2 kJ/mol   energy change +45 ± 2 kJ/mol  (loss of water)
→ C=C(C)C(=C)NC.O: activation energy 217 ± 2 kJ/mol   energy change +45 ± 2 kJ/mol  (loss of water)
→ C=N.CC(C)=C(C)O: activation energy 238 ± 2 kJ/mol   energy change +75 ± 2 kJ/mol
→ C=C(C)C(=C)O.CN: activation energy 293 ± 2 kJ/mol   energy change +77 ± 2 kJ/mol  (loss of methylamine)
→ C.C=C(C)C(=O)NC: activation energy 308 ± 2 kJ/mol   energy change -34 ± 2 kJ/mol  (loss of methane)
→ C/N=C(\C)O.C=CC: activation energy 393 ± 2 kJ/mol   energy change +41 ± 2 kJ/mol  (loss of propene)

---

CCSC(C)C=N
→ C/C=C\N.CC=S: activation energy 169 ± 2 kJ/mol   energy change +98 ± 2 kJ/mol
→ CCS/C(C)=C\N: activation energy 281 ± 2 kJ/mol   energy change -10 ± 2 kJ/mol  ([1,3] hydrogen shift)
→ C#N.CCSCC: activation energy 438 ± 9 kJ/mol   energy change +44 ± 2 kJ/mol  (loss of hydrogen cyanide)